Computed reactions, easiest found (electronic energies, gas phase; reactants and products apart; closed-shell steps only)

# C=CCP(C)Br.O=C1PC=C1O

| product | barrier (kcal/mol) | reaction energy (kcal/mol) |
|---|---|---|
| C[C@H](CP(C)Br)[C@@]1(O)C=PC1=O | 24.4 ± 0.9 | -22.6 ± 0.9 |
| C[C@H](CP(C)Br)[C@H]1PC(=O)C1=O | 29.4 ± 0.8 | -27.8 ± 0.8 |
| CP(Br)CCCC1PC(=O)C1=O | 34.1 ± 0.8 | -28.2 ± 0.8 |
| CP(Br)C[C@H]1COC2=C(O)[C@H]1P2 | 56.4 ± 0.8 | 40.5 ± 0.8 |

# FC1=C(Br)C1

| product | barrier (kcal/mol) | reaction energy (kcal/mol) |
|---|---|---|
| C=C(F)[C]Br | 23.6 ± 0.4 | 14.3 ± 2.0 |
| C=C=C(F)Br | 53.2 ± 2.0 | -21.0 ± 0.4 |
| FCC#CBr | 62.2 ± 2.0 | -18.2 ± 0.4 |
| FC1C=C1Br | 85.6 ± 0.4 | -12.7 ± 0.3 |
| FC1=CC1Br | 88.3 ± 0.4 | -6.4 ± 0.3 |

# CCCC(C)NC

| product | barrier (kcal/mol) | reaction energy (kcal/mol) |
|---|---|---|
| C/C=C\CC.CN | 72.9 ± 0.5 | 19.0 ± 0.5 |
| C/C=C/CC.CN | 73.0 ± 0.5 | 17.8 ± 0.5 |
| C.CCC/C=N/C | 83.0 ± 2.1 | 12.3 ± 0.5 |
| C=C.CNC(C)C | 95.1 ± 2.1 | 24.9 ± 0.5 |
| C/C=N/C.CCC | 102.7 ± 0.5 | 14.2 ± 0.5 |

# C#CC(=O)OC.ClC1=CCC1

| product | barrier (kcal/mol) | reaction energy (kcal/mol) |
|---|---|---|
| C=C(C(=O)OC)C1CC=C1Cl | 30.5 ± 0.8 | -45.8 ± 0.8 |
| C#C.COC(=O)C1CC=C1Cl | 71.2 ± 0.8 | -3.2 ± 0.8 |